Substituent effects on [R]NC(C)=O with methyl vinyl ether (addition), calculated (gas phase, electronic energies; relative to separate molecules; closed-shell steps only; lowest routes found; from a machine-learned potential, ±0.7 kcal/mol)

R = methoxycarbonyl: C=COC.COC(=O)NC(C)=O → COCCO/C(C)=N\C(=O)OC

| R | barrier relative to R = H (kcal/mol) | reaction energy (kcal/mol) |
|---|---|---|
| methyl | 11.0 | 7.0 |
| propargyl | 8.8 | 6.8 |
| H | 0.0 | 1.2 |
| fluoro | -1.9 | -6.0 |
| methoxycarbonyl | 9.6 | 8.0 |
(R = H: 51.5 kcal/mol)